Isomers, calculated energies in kcal/mol (electronic energies, gas phase; best shapes found; from a machine-learned potential)

C=C(C)C(C)[SiH2]OC < C=C(C)C(C)([SiH3])OC < COC1(C)[SiH2]C1(C)C
0.0, 41.4 ± 0.6, 51.3 ± 0.6

C=C(F)/C(F)=C/CBr < C=C/C(Br)=C(\F)CF < FCC(F)=C=CCBr < FCC#CC(F)CBr < FC/C(F)=C1/CC1Br
0.0, 6.1 ± 0.6, 21.1 ± 0.6, 21.8 ± 0.6, 24.3 ± 0.6

COC(=O)CCC(C)N[N+](=O)[O-] < COC(=O)CCC(C)/N=[N+](\[O-])O < COC(=O)CCC(C)O[N+](=N)[O-]
0.0, 9.2 ± 0.8, 15.1 ± 0.8

N#CC(=O)C1=C([S-])C=[O+]1 < N#C[C@@]12[C]O[C@@H](O1)C2=S < N#CC1=C2OC(O1)C2=S
0.0, 17.2 ± 2.1, 32.4 ± 2.1